Calculated reaction energies (gas phase, electronic energies; relative to separate molecules; products apart, ions in contact; closed-shell steps only)

C=C=CF
- C=C[C]F: ΔE 147 ± 1 kJ/mol  ([1,2] hydrogen shift)
- C#CCF: ΔE -2 ± 1 kJ/mol  ([1,3] shift of a group)
- FC1=CC1: ΔE 90 ± 1 kJ/mol
- CC#CF: ΔE 42 ± 1 kJ/mol  ([1,3] hydrogen shift)

---

C=CC1(C)NO1.C=NCCCCl
- C[C@H](C/N=C\CCCl)[C@@]1(C)NO1: ΔE -109 ± 4 kJ/mol  (addition)
- C=CC(C)(N)[O-].C=[N+]=CCCCl: ΔE 65 ± 9 kJ/mol

---

CC[C@H]1CC[C@H](C)CO1
- C/C=C/CCC(C)CO: ΔE 68 ± 2 kJ/mol

---

NC#CC1NCC1=O
- NC#C[C]NCC=O: ΔE 88 ± 2 kJ/mol
- N=C=C=CC(=O)CN: ΔE -37 ± 2 kJ/mol
- NC1=[C-]C2C(=O)C[NH+]12: ΔE 192 ± 2 kJ/mol  (ring closure (ring of 4))
- N=C=C1[C@H]2NC[C@@]12O: ΔE 107 ± 2 kJ/mol
- N=C=CC1NCC1=O: ΔE -52 ± 2 kJ/mol

---

C=CNC(C)C
- C=CC.CC=N: ΔE 75 ± 2 kJ/mol  (loss of propene)
- C/C=N/C(C)C: ΔE -23 ± 2 kJ/mol  ([1,3] hydrogen shift)
- C=CC.C=CN: ΔE 87 ± 2 kJ/mol  (loss of propene)
- C=C.CC(C)=N: ΔE 65 ± 2 kJ/mol  (loss of ethylene)
- C.C=C/N=C\C: ΔE 79 ± 2 kJ/mol  (loss of methane)
- C#C.CC(C)N: ΔE 157 ± 2 kJ/mol  (loss of acetylene)

---

CN(C)C=C=CCCO
- C[NH+](C)/C=[C-]\C=C\CO: ΔE 206 ± 3 kJ/mol  ([1,5] hydrogen shift)
- CN(C)CC1=CCCO1: ΔE -89 ± 3 kJ/mol
- CN(C)C1C=CCCO1: ΔE -105 ± 3 kJ/mol
- C=O.CC=C=CN(C)C: ΔE 83 ± 3 kJ/mol  (loss of formaldehyde)
- CN1C=CC(CCO)C1: ΔE -120 ± 3 kJ/mol